Calculated start, saddle point and product (gas phase, no zero-point energy; ±3 kJ/mol)

C=C(Cl)/C=C/[Si](C)(C)C → C[Si](C)(C)C1C=C(Cl)C1 (ring closure (ring of 4))

Start (Å)
C -0.78 0.52 -3.64
C -0.32 1.37 -2.73
C -0.21 1.12 -1.29
C 0.07 -0.08 -0.75
Cl 0.21 2.96 -3.21
Si 0.17 -0.42 1.08
C -1.10 -1.72 1.52
C -0.17 1.16 2.02
C 1.88 -1.06 1.48
H -0.81 0.78 -4.69
H -1.15 -0.44 -3.33
H -0.36 1.99 -0.65
H 0.26 -0.89 -1.45
H -0.93 -2.64 0.96
H -1.05 -1.97 2.58
H -2.11 -1.37 1.31
H 0.56 1.93 1.79
H -1.16 1.55 1.80
H -0.12 0.97 3.10
H 1.96 -1.31 2.53
H 2.10 -1.96 0.90
H 2.64 -0.31 1.24

Saddle point (Å), 179 kJ/mol above the start
C -0.91 0.81 -2.45
C 0.27 1.60 -2.43
C 0.98 1.26 -1.31
C 0.43 -0.01 -0.92
Cl 0.71 2.71 -3.68
Si 0.04 -0.50 0.84
C -0.98 -2.06 0.81
C -0.91 0.89 1.65
C 1.64 -0.78 1.76
H -1.32 0.43 -3.38
H -1.60 0.92 -1.63
H 1.69 1.86 -0.76
H 0.53 -0.79 -1.66
H -0.44 -2.87 0.31
H -1.22 -2.40 1.82
H -1.92 -1.91 0.27
H -0.35 1.82 1.62
H -1.87 1.07 1.14
H -1.13 0.67 2.70
H 1.45 -1.05 2.80
H 2.22 -1.59 1.31
H 2.26 0.12 1.76

Product (Å), 33 kJ/mol from the start
C -0.60 0.45 -2.04
C 0.33 1.62 -2.12
C 1.28 1.11 -1.34
C 0.49 -0.16 -1.08
Cl 0.16 3.12 -2.94
Si -0.05 -0.44 0.70
C -1.20 -1.91 0.78
C -0.93 1.09 1.32
C 1.47 -0.76 1.73
H -0.73 -0.10 -2.98
H -1.57 0.65 -1.60
H 2.24 1.47 -0.99
H 0.95 -1.06 -1.49
H -0.70 -2.82 0.43
H -1.54 -2.09 1.80
H -2.08 -1.75 0.16
H -0.30 1.98 1.22
H -1.85 1.27 0.77
H -1.19 0.98 2.38
H 1.22 -0.95 2.77
H 2.02 -1.62 1.36
H 2.15 0.10 1.71

Bond lengths, start to saddle to product (Å; atoms in order): C1–C4 3.07, 2.19, 1.58